[1,5] hydrogen shift, calculated reaction energy and barrier (gas phase, electronic energies; closed-shell steps only)

(reaction energy, barrier; eV)
C/C=C(\C=N)C(C)(C)SN → C=C/C(=C\N)C(C)(C)SN: 0.06 ± 0.03, 1.28 ± 0.03
C/N=C(C)\N=N/[C@H](Cl)[C@H](C)S → C/N=C(C)\[NH+]=N/[C@H](Cl)[C@H](C)[S-]: 1.14 ± 0.03, 1.76 ± 0.04
C/N=C\C#CC(C)=O → C=NC=C=CC(C)=O: -0.12 ± 0.02, 1.86 ± 0.02
BCN1C=C=NC(OC)=N1 → [BH2-]=CN1C=C=[NH+]C(OC)=N1: -0.44 ± 0.03, 1.95 ± 0.03
CC1C=NC(O)=NC1 → CC1=CN=C(O)NC1: -0.25 ± 0.02, 2.11 ± 0.02
OC#Cc1c[nH]cn1 → OC#CC1=NCN=C1: 0.65 ± 0.02, 2.19 ± 0.02
CCC#C/C=C(/C)CC → C/C=C(/C)C=C=CCC: 0.08 ± 0.02, 2.40 ± 0.02
CCC(C)=C=C=CCl → C=C(C#CCCl)CC: -0.28 ± 0.02, 2.68 ± 0.02
CCC(C)=C=C=CCl → C/C=C(/C)C#CCCl: -0.41 ± 0.02, 2.85 ± 0.02
C=C(C#CC)N(C)CO → C=C=C=C(C)N(C)CO: 0.36 ± 0.03, 2.86 ± 0.03
C=C1C(F)=C(O)C1C → CC1=C(F)C(=O)C1C: -0.69 ± 0.02, 3.14 ± 0.03
CNOC=C=C(C#N)OC → CNOC#CC(=C=N)OC: 1.73 ± 0.03, 3.24 ± 0.03
CNC1=CCC(C)=C1 → C=C1C=C(NC)CC1: -0.03 ± 0.02, 3.33 ± 0.03
C=C1C(NN)=CC1O → CC1=C(NN)C=C1O: 1.27 ± 0.02, 3.87 ± 0.03
O=C1N=CC2=C1N=CC2 → O=C1N=C=C2CCN=C12: 2.51 ± 0.03, 5.11 ± 0.03